Calculated start, saddle point and product (gas phase, electronic energies; machine-learned potential, ±0.02 eV)

C=C1NCC1(Br)C=S → C=NC(=C)/C(Br)=C\S

14
reactant, positions in Å
C 0.89 1.79 0.64
C 0.32 0.60 0.59
N 0.36 -0.53 1.44
C -0.38 -1.37 0.48
C -0.60 -0.10 -0.38
Br -2.44 0.56 -0.33
C -0.26 -0.24 -1.83
S 0.97 0.45 -2.60
H 1.56 2.06 1.44
H 0.70 2.52 -0.14
H 1.25 -0.85 1.80
H -1.28 -1.83 0.89
H 0.23 -2.11 -0.04
H -0.94 -0.91 -2.36

14
transition state, 1.32 eV above the reactant
C -0.32 -2.11 0.01
C -0.01 -0.82 0.01
N 1.26 -0.28 -0.43
C 0.88 0.72 -1.23
C -0.85 0.38 0.25
Br -2.69 0.24 -0.16
C -0.46 1.38 1.15
S 0.91 1.36 2.10
H 0.41 -2.85 -0.27
H -1.31 -2.43 0.30
H 1.85 -0.01 0.36
H 1.49 1.62 -1.29
H 0.17 0.50 -2.01
H -1.12 2.24 1.20

14
product, -0.31 eV relative to the reactant
C -0.60 -1.70 -0.66
C -0.21 -0.53 -0.13
N 1.14 -0.10 -0.26
C 1.62 -0.02 -1.43
C -1.07 0.36 0.66
Br -2.94 0.08 0.43
C -0.74 1.34 1.52
S 0.81 1.89 2.11
H 0.12 -2.32 -1.18
H -1.61 -2.06 -0.54
H 1.55 1.04 1.38
H 2.65 0.27 -1.56
H 1.02 -0.22 -2.32
H -1.55 1.88 1.99

Bond lengths, start to saddle to product (Å; atoms in order): N3-H11 1.01, 1.02, 2.04; C4-C5 1.55, 2.31, 3.42; S8-H11 4.60, 2.41, 1.34


C=C(C)/C([SiH3])=N/O → C=C(C)C#N.O[SiH3]

16
reactant, positions in Å
C 1.58 -0.70 -1.04
C 0.27 -0.58 -0.78
C -0.76 -1.31 -1.60
C -0.22 0.27 0.32
Si 0.84 1.34 1.48
N -1.50 0.27 0.48
O -1.86 1.10 1.54
H 2.33 -0.19 -0.46
H 1.92 -1.33 -1.85
H -0.27 -1.88 -2.38
H -1.34 -1.98 -0.97
H -1.46 -0.61 -2.05
H 2.26 1.21 1.13
H 0.44 2.75 1.33
H 0.65 0.89 2.87
H -2.81 1.01 1.58

16
transition state, 1.19 eV above the reactant
C 1.60 -0.73 -0.99
C 0.27 -0.73 -0.86
C -0.63 -1.70 -1.58
C -0.33 0.27 0.02
Si 0.32 1.49 1.54
N -1.56 0.47 0.07
O -1.47 1.76 1.16
H 2.21 -0.01 -0.46
H 2.10 -1.43 -1.65
H -0.06 -2.36 -2.22
H -1.18 -2.30 -0.86
H -1.37 -1.16 -2.17
H 1.52 1.98 0.82
H 0.15 2.61 2.52
H 0.61 0.34 2.41
H -2.12 1.75 1.88

16
product, -2.46 eV relative to the reactant
C 1.33 -0.67 -1.21
C 0.04 -1.01 -1.26
C -0.53 -2.12 -2.10
C -0.89 -0.27 -0.45
Si 0.36 2.07 2.44
N -1.65 0.32 0.19
O -1.20 2.45 2.16
H 1.68 0.13 -0.59
H 2.05 -1.21 -1.81
H 0.26 -2.59 -2.67
H -1.01 -2.87 -1.47
H -1.29 -1.73 -2.78
H 1.16 2.00 1.19
H 0.91 3.13 3.30
H 0.51 0.76 3.12
H -1.67 1.85 1.57

Changing bonds at start, saddle and product (Å; atoms numbered as listed): C4-Si5 1.90, 2.05, 3.92; N6-O7 1.40, 1.70, 2.93; Si5-O7 2.71, 1.85, 1.63